Calculated reaction energies (electronic energies, gas phase; reactants and products apart; closed-shell steps only; machine-learned potential, ±0.7 kcal/mol)

reactant: COCOC[CH3:1].C[N+](=[CH2:2])[O-:3]
product: COCOC[CH2:1][CH2:2]N(C)[OH:3]
bonds: broken C1–H4; formed C1–C2, H4–O3
reaction energy: -18.3 kcal/mol

reactant: CCOCO[CH3:1].C[N+](=[CH2:2])[O-:3]
product: CCOCO[CH2:1][CH2:2]N(C)[OH:3]
bonds: broken C1–H4; formed C1–C2, H4–O3
reaction energy: -18.9 kcal/mol

reactant: CCOC[O:2][CH3:1].C[N+](=[CH2:3])[O-:4]
product: CCOC[O:2][CH2:3]N(C)[O:4][CH3:1]
bonds: broken C1–O2; formed C1–O4, O2–C3
reaction energy: -12.7 kcal/mol

reactant: C1CC1COC[O:2][CH3:1].C[N+](=[CH2:3])[O-:4]
product: C1CC1COC[OH:2].CN([CH:3])[O:4][CH3:1]
bonds: broken C1–O2, C3–H5; formed C1–O4, O2–H5
reaction energy: +28.6 kcal/mol

reactant: COCOCCO[CH3:1].[O+](=[O:2])[O-:3]
product: COCOCCO[CH2:1][O:2]O[OH:3]
bonds: broken C1–H4; formed C1–O2, H4–O3
reaction energy: -48.9 kcal/mol